Loss of ethane, calculated barrier and reaction energy (gas phase, electronic energies; products apart; closed-shell steps only; from a machine-learned potential)

barrier, reaction energy in kcal/mol
CCC/C(=C\N)C(N)COC>>C=C(C=N)C(N)COC.CC  73.2 ± 0.8  17.5 ± 0.8
C/C=N\[SiH](C)CC>>C=C/N=[SiH]\C.CC  70.6 ± 0.5  46.9 ± 0.5
CCC(=C\O)/C(C)=C\O>>CC.CC(=C=CO)C=O  80.5 ± 0.5  28.4 ± 0.4
CCOCC>>CC.CC=O  88.4 ± 2.0  3.6 ± 0.2
CCC(C)(N)CCNN>>CC.CC(=N)CCNN  99.7 ± 0.6  14.6 ± 0.6